Calculated barriers for different R in [R]C1CN1 with dimethylamine (electronic energies, gas phase; relative to separate molecules; closed-shell steps only; lowest routes found; ±0.6 kcal/mol)

R = ethyl: CCC1CN1.CNC → CCC(N)CN(C)C

R,barrier / kcal/mol,reaction energy / kcal/mol
2-hydroxyethyl,60,-31
acetoxy,57,-39
aminomethyl,56,-32
ethyl,56,-33
isopropyl,57,-30
H,57,-33